Loss of propene, calculated (gas phase, no zero-point energy; products apart; closed-shell steps only; from a machine-learned potential, ±3 kJ/mol)

(reaction energy, barrier; kJ/mol)
- CCC#CSCCC → C=CC.CCC=C=S: 54, 180
- CCCSC(=O)/C=N/C[SiH2]O → C=CC.O=C(S)/C=N/C[SiH2]O: 110, 322
- CC(C)[SiH](C)C(C)C → C=CC.C[SiH2]C(C)C: 126, 392
- CCCSC(=O)/C=N/C[SiH2]O → C=CC.O[SiH2]C/N=C/C(O)=S: 108, 256
- COC(C)CP → C=CC.COP: 51, 258
- CCCN1CCOC1 → C1COCN1.C=CC: 76, 314
- CC(C)C1(Cl)CNC(=S)C1 → C=CC.S=C1CC(Cl)CN1: 118, 464
- C=CC[C@@H](C)[C@H](C)CN → C=CC.C=CC(C)CN: 92, 267
- CC(C)C(=C=N)C(C)O → C=CC.CC(O)C#CN: 161, 274
- C=CC[C@@H](C)[C@H](C)CN → C/C=C(\C)CN.C=CC: 84, 247
- C=CC(C)N(C)CCC → C=CC.C=CC(C)NC: 74, 293